Calculated reactions, lowest barriers found (gas phase, electronic energies; products apart; closed-shell steps only; machine-learned potential)

{
 "reactant": "ClC1NOCS1",
 "reactions_kcal_mol": [
  {
   "product": "C1=NOCS1.Cl",
   "barrier": 24.8,
   "reaction_energy": 1.1,
   "error": 0.4,
   "type": "loss of hydrogen chloride"
  },
  {
   "product": "N=CCl.O=CS",
   "barrier": 51.2,
   "reaction_energy": -25.1,
   "error": 2.0
  },
  {
   "product": "C=[S+]C(Cl)N[O-]",
   "barrier": 52.4,
   "reaction_energy": 47.5,
   "error": 2.1,
   "type": "ring opening"
  },
  {
   "product": "S=CNOCCl",
   "barrier": 68.6,
   "reaction_energy": 2.1,
   "error": 0.4
  }
 ]
}

{
 "reactant": "C1OCc2nc1ns2",
 "reactions_kcal_mol": [
  {
   "product": "S=NC12COCC1=N2",
   "barrier": 9.4,
   "reaction_energy": -8.6,
   "error": 2.1,
   "type": "[1,3] shift of a group"
  }
 ]
}

{
 "reactant": "CCC1(Cl)CON=C1C",
 "reactions_kcal_mol": [
  {
   "product": "CCc1conc1C.Cl",
   "barrier": 41.6,
   "reaction_energy": -2.1,
   "error": 0.6,
   "type": "loss of hydrogen chloride"
  },
  {
   "product": "C/C=C1\\CON=C1C.Cl",
   "barrier": 46.0,
   "reaction_energy": 14.7,
   "error": 0.7,
   "type": "loss of hydrogen chloride"
  },
  {
   "product": "CC[C@@]12CON1[C@]2(C)Cl",
   "barrier": 57.8,
   "reaction_energy": 44.7,
   "error": 0.7
  },
  {
   "product": "CC/C(CCl)=C(\\C)N=O",
   "barrier": 74.4,
   "reaction_energy": 25.0,
   "error": 2.1
  },
  {
   "product": "C=C1NOCC1(Cl)CC",
   "barrier": 78.1,
   "reaction_energy": 19.2,
   "error": 0.6,
   "type": "[1,3] hydrogen shift"
  }
 ]
}

{
 "reactant": "C=N[C@@]12O[C@@H]1B2O",
 "reactions_kcal_mol": [
  {
   "product": "C=[N+]=C=[B-](O)C=O",
   "barrier": 9.7,
   "reaction_energy": -34.3,
   "error": 2.1
  },
  {
   "product": "C=[N+]1[B-](O)=CC1=O",
   "barrier": 23.5,
   "reaction_energy": -72.1,
   "error": 0.5
  },
  {
   "product": "C=N[C@H]1O[C@@H]1B=O",
   "barrier": 49.3,
   "reaction_energy": -40.2,
   "error": 0.5
  }
 ]
}